Loss of formaldehyde, calculated (gas phase, electronic energies; products apart; closed-shell steps only; machine-learned potential, ±0.6 kcal/mol)

(reaction energy; kcal/mol)
- C#CC(N)(C#CC)CO → C=C=C(N)C#CC.C=O: 15.0
- C=CSC(=O)N(C)OC → C=CS/C(O)=N\C.C=O: -6.5
- C[C@@](F)(Br)[C@@H](C=O)CO → C=O.CC(F)(Br)/C=C/O: 25.9
- COCC(C=O)CBr → C=O.CO/C=C/CBr: 25.6
- CCNCC(=C=CO)CO → C=O.CCNCC#CCO: 25.9
- C#CC1(C)C/C1=C(/C)OCO → C#C[C@@]1(C)C[C@@H]1C(C)=O.C=O: -6.2